[3,3] sigmatropic shift: 12 computed examples (gas phase, no zero-point energy; closed-shell steps only)

barrier, reaction energy in kJ/mol
C#C[C@@H]1ONP[C@]1(C)C=S → C/C1=C\SC=C=CONP1: 128 ± 3, 27 ± 3
C/N=N/C(F)(Cl)OC#N → CN(N=C=O)/N=C(/F)Cl: 130 ± 3, 4 ± 3
C=C1ONC(CC)=C1C → CCC(=N)C1(C)CC1=O: 131 ± 9, -39 ± 3
C=CC(Cl)OC=C=CCC → CC/C=C(\C=O)C/C=C/Cl: 139 ± 3, -132 ± 3
C=NOCC(=C)CCCN → C=C(CCCN)CCN=O: 161 ± 3, 18 ± 3
C=CC(C/N=C\Cl)NC → C=NC(Cl)C/C=C\NC: 171 ± 3, -7 ± 3
C=C(CS)OC(C)(C)C=O → CC(C)=COCC(=O)CS: 178 ± 3, 2 ± 3
C/C=C(/O)NCC=O → C=COC(C)C(=N)O: 181 ± 3, -17 ± 2
C=C=C(C)C(N)=C=C=O → CC#CCC(=O)C#CN: 192 ± 3, 66 ± 3
S=C1C=NPC1 → C=C1SC1N=P: 211 ± 9, 152 ± 2
C=C1CC(=S)SC1(C)C → CC(C)=C1CSC(=S)C1: 223 ± 3, 2 ± 3
C=C=C(Cl)CC(C)=O → C=C(C)OCC#CCl: 237 ± 2, 117 ± 2